Calculated reaction path (gas phase, no zero-point energy; machine-learned potential, ±3 kJ/mol)

C/C=C1/CN1 → CC1CC1=N ([1,3] shift of a group)

12
reactant, positions in Å
C 1.470 1.126 0.549
C 0.130 0.511 0.808
C -0.436 -0.367 -0.002
C -1.520 -1.218 -0.433
N -0.222 -1.089 -1.190
H 2.143 0.962 1.392
H 1.928 0.697 -0.339
H 1.388 2.203 0.407
H -0.408 0.789 1.705
H -2.400 -0.749 -0.854
H -1.673 -2.193 0.006
H -0.333 -0.511 -2.016

12
transition state, 150 kJ/mol above the reactant
C 1.544 0.944 0.606
C 0.129 0.491 0.686
C -0.457 -0.266 -0.283
C -1.715 -0.982 -0.167
N 0.165 -0.690 -1.410
H 2.048 0.815 1.563
H 2.071 0.388 -0.168
H 1.602 2.004 0.351
H -0.475 0.759 1.544
H -2.676 -0.525 -0.373
H -1.658 -2.059 -0.144
H -0.509 -0.720 -2.173

12
product, -28 kJ/mol relative to the reactant
C 1.281 0.393 0.858
C -0.137 0.541 0.372
C -0.505 0.065 -0.953
C -1.012 -0.731 0.174
N -0.359 0.252 -2.192
H 1.314 0.306 1.943
H 1.737 -0.498 0.429
H 1.882 1.250 0.562
H -0.680 1.403 0.741
H -2.060 -0.660 0.431
H -0.546 -1.686 0.378
H -0.847 -0.476 -2.712

Bond lengths, start to saddle to product (Å; atoms in order): C4–N5 1.51, 2.27, 2.64; C2–C4 2.69, 2.51, 1.56


NSC1CN=NS1 → N#N.NSC1CS1 (loss of nitrogen)

12
reactant, positions in Å
N 0.951 1.135 -2.128
S 1.364 0.454 -0.653
C -0.196 0.374 0.285
C 0.024 -0.539 1.487
N -0.375 -1.911 1.121
N -1.136 -2.008 0.162
S -1.513 -0.452 -0.617
H 0.297 0.570 -2.651
H 0.643 2.094 -2.063
H -0.527 1.365 0.586
H 1.061 -0.553 1.823
H -0.613 -0.258 2.328

12
transition state, 169 kJ/mol above the reactant
N 1.067 1.786 -1.772
S 1.156 1.149 -0.227
C -0.266 -0.005 -0.086
C 0.131 -0.933 1.095
N -1.007 -1.053 2.088
N -2.138 -1.059 1.885
S -0.498 -1.048 -1.482
H 1.162 1.077 -2.485
H 0.248 2.355 -1.929
H -1.177 0.533 0.178
H 0.301 -1.962 0.776
H 1.003 -0.566 1.639

12
product, -154 kJ/mol relative to the reactant
N 0.580 1.950 -1.631
S 0.634 1.175 -0.139
C -0.261 -0.342 -0.385
C 0.311 -1.553 0.250
N -0.669 0.017 3.094
N -1.246 0.927 3.297
S 0.427 -1.543 -1.559
H 1.015 1.394 -2.357
H -0.352 2.226 -1.903
H -1.340 -0.266 -0.423
H -0.373 -2.275 0.670
H 1.256 -1.438 0.764

Changing bonds at start, saddle and product (Å; atoms numbered as listed): C4–N5 1.48, 1.52, 3.39; N6–S7 1.78, 3.75, 5.70; C4–S7 2.61, 2.66, 1.81


C=COC(/C=C/Br)CC → CC/C=C/C(Br)CC=O ([3,3] sigmatropic shift)

20
reactant, positions in Å
C 2.614 -0.521 1.884
C 1.684 0.197 1.259
O 0.437 -0.291 1.020
C -0.364 0.505 0.144
C 0.180 0.443 -1.253
C 0.480 1.540 -1.936
Br 1.131 1.502 -3.701
C -1.787 -0.024 0.254
C -1.946 -1.471 -0.190
H 3.574 -0.077 2.087
H 2.422 -1.535 2.199
H 1.862 1.214 0.929
H -0.343 1.543 0.491
H 0.327 -0.537 -1.690
H 0.369 2.542 -1.545
H -2.091 0.079 1.297
H -2.430 0.629 -0.339
H -2.965 -1.811 -0.018
H -1.736 -1.588 -1.253
H -1.273 -2.120 0.365

20
transition state, 122 kJ/mol above the reactant
C 2.444 0.140 0.499
C 1.485 0.520 1.413
O 0.342 -0.054 1.488
C -0.746 0.615 0.028
C 0.073 0.293 -1.055
C 1.247 0.992 -1.235
Br 2.390 0.569 -2.681
C -2.022 -0.106 0.334
C -2.013 -1.582 -0.030
H 3.390 0.662 0.459
H 2.387 -0.832 0.034
H 1.624 1.466 1.950
H -0.692 1.631 0.398
H -0.047 -0.656 -1.558
H 1.371 2.009 -0.903
H -2.213 0.013 1.400
H -2.832 0.410 -0.188
H -2.930 -2.060 0.312
H -1.947 -1.731 -1.107
H -1.169 -2.081 0.443

20
product, -80 kJ/mol relative to the reactant
C 2.477 -0.010 0.448
C 2.002 0.138 1.872
O 1.913 -0.776 2.654
C -0.933 0.790 -0.257
C 0.172 0.098 -0.538
C 1.528 0.704 -0.504
Br 2.312 0.654 -2.309
C -2.327 0.242 -0.244
C -2.437 -1.235 -0.585
H 3.470 0.439 0.378
H 2.556 -1.068 0.205
H 1.740 1.167 2.182
H -0.832 1.846 -0.024
H 0.127 -0.957 -0.781
H 1.467 1.766 -0.271
H -2.763 0.431 0.740
H -2.926 0.829 -0.946
H -3.475 -1.560 -0.551
H -2.058 -1.433 -1.587
H -1.871 -1.845 0.117

Changing bonds at start, saddle and product (Å; atoms numbered as listed): O3–C4 1.43, 1.94, 4.36; C1–C6 4.84, 2.27, 1.52